Isomers by computed energy, kcal/mol (electronic energies, gas phase; best shapes found; machine-learned potential, ±0.5 kcal/mol)

C=C(F)C(=S)CO  0
OC/C(F)=C1\CS1  13
OCC1(F)CC1=S  24